Calculated reactions (electronic energies, gas phase; relative to separate molecules; closed-shell steps only)

{"reactant": "C=CC([O-])(C=C)c1cccs1", "reactions_kcal_mol": [{"product": "C=CC(O)(C=C)c1[c-]ccs1", "barrier": 22.8, "error": 0.8, "type": "[1,4] hydrogen shift"}, {"product": "[CH-]=CC(O)(C=C)c1cccs1", "barrier": 24.0, "error": 0.8, "type": "[1,4] hydrogen shift"}, {"product": "C=CO/C(=C/[CH2-])c1cccs1", "barrier": 37.7, "error": 0.8, "type": "[1,2] shift of a group"}, {"product": "C=[C-]C(O)(C=C)c1cccs1", "barrier": 38.6, "error": 0.8, "type": "[1,3] hydrogen shift"}, {"product": "C#C.[CH2-]/C=C(\\O)c1cccs1", "barrier": 45.9, "error": 0.8, "type": "loss of acetylene"}]}

---

{"reactant": "C=CC1=C(CC)CC1=C", "reactions_kcal_mol": [{"product": "C=C=C(C=C)C(=C)CC", "barrier": 41.7, "error": 0.4, "type": "ring opening"}, {"product": "C=C1CC(=C/C)/C1=C\\C", "barrier": 43.3, "error": 0.4, "type": "[1,5] hydrogen shift"}, {"product": "C=CC1=C(C)CC12CC2", "barrier": 83.1, "error": 0.4}]}

---

{"reactant": "CC1(F)C=N1", "reactions_kcal_mol": [{"product": "[C-]#[N+]C(C)F", "barrier": 44.4, "error": 0.3}, {"product": "CC1=NC1F", "barrier": 48.0, "error": 0.3, "type": "[1,3] shift of a group"}, {"product": "C=C(F)C=N", "barrier": 55.6, "error": 2.0}]}

---

{"reactant": "C1=C[C@@H]2C[C@H]1O2.CC=C=C(C)F", "reactions_kcal_mol": [{"product": "C=C(F)/C(=C\\C)[C@H]1C[C@H]2C[C@@H]1O2", "barrier": 23.8, "error": 0.8, "type": "addition"}]}

---

{"reactant": "C=C=CS[C@H]1N(N)[C@]1(C)O", "reactions_kcal_mol": [{"product": "C=C=CSCN(N)C(C)=O", "barrier": 37.6, "error": 0.7}]}

---

{"reactant": "CC1(C)N[C@]1(C)[C@@]1(O)CO1", "reactions_kcal_mol": [{"product": "CC1(C)NC1(C)C(=O)CO", "barrier": 34.2, "error": 0.7}, {"product": "CC1(C)N[C@]1(C)[C@H](O)C=O", "barrier": 46.7, "error": 0.7}, {"product": "COC(=O)C1(C)NC1(C)C", "barrier": 65.0, "error": 0.7}, {"product": "CC(C)N[C@@]1(C)O[C@@]12CO2", "barrier": 69.7, "error": 0.7}, {"product": "CC1(C)NCC1(C)C(=O)O", "barrier": 77.1, "error": 0.7}, {"product": "CC1(C)NC1(C)CC(=O)O", "barrier": 78.9, "error": 2.2}]}

---

{"reactant": "C#C[C@](C)(BCC)[C@@](N)(F)Cl", "reactions_kcal_mol": [{"product": "C#CC(C)(BCC)C(=N)F.Cl", "barrier": 27.0, "error": 0.8, "type": "loss of hydrogen chloride"}, {"product": "C#CC(C)(BCC)C(=N)Cl.F", "barrier": 47.3, "error": 0.8, "type": "loss of hydrogen fluoride"}]}

---

{"reactant": "C/C=C(\\NO)C(=S)O[SiH2]C", "reactions_kcal_mol": [{"product": "C=CC(=N)C(=S)O[SiH2]C.O", "barrier": 46.3, "error": 0.7, "type": "loss of water"}, {"product": "C[SiH2]OC(=S)C(=N)C(C)O", "barrier": 47.1, "error": 0.8, "type": "[1,3] shift of a group"}, {"product": "CCC1(C(=S)O[SiH2]C)NO1", "barrier": 74.8, "error": 0.8}]}